Calculated reactions (gas phase, no zero-point energy; closed-shell steps only; ±0.6 kcal/mol)

C[C@@H]1C[C@:1]2([NH2:2])C(=N)[C@H]1[CH2:3]2 → C[C@@H]1C[C:1](=[NH:2])C(=N)[C@H]1[CH3:3] (rearrangement): broken C1-C3, N2-H4; formed C3-H4; energy change -17.2 kcal/mol; barrier 82.9 kcal/mol

C[C@H]1[C@@H]2C[C@@:2]([NH2:3])(C2=N)[CH2:1]1 → CC(C1C[C:2](=[NH:3])C1=N)[CH3:1] (rearrangement): broken C1-C2, N3-H4; formed C1-H4; energy change 4.7 kcal/mol; barrier 97.4 kcal/mol